Isomers, calculated energies in kcal/mol (electronic energies, gas phase; best shapes found; ±0.7 kcal/mol)

C#CC(=O)CC(Br)CC  0.0
C#C[C@]1(Br)C[C@H](CC)O1  19.8
CCC1CC(Br)=C=CO1  23.2

---

C=CCC1CC(=O)NC1=O  0.0
O=C1CC(C2CC2)C(=O)N1  6.8
O=C1N=C(O)CC1C1CC1  22.7
O=C1CC(C2CC2)C(O)=N1  23.0
N=C1CC(C2CC2)C(=O)O1  24.7
CC(C(=O)N=C=O)C1CC1  24.8
O=C=NC(=O)CCC1CC1  25.3
O=C1N[C@]2(O)C[C@H]1[C@H]1C[C@H]12  27.0
O=C1CC(C2CC2)=C(O)N1  28.9
NC(=O)C(C=C=O)C1CC1  39.2
NC(=O)CC(=C=O)C1CC1  40.3
C=C(O)NC(=O)C=C1CC1  53.0

---

O=C1C=C(O)C=N1  0.0
O=C=CCN=C=O  0.2
O=C=NC1CC1=O  22.0
O=C=NC1C=C1O  35.9

---

NC(=O)C1CC(=O)NC1=O  0.0
NC(=O)C1=C(O)NC(=O)C1  11.6
N/C(O)=C1/CC(=O)NC1=O  12.8
NC(=O)C1CC(O)=NC1=O  14.8
N=C(O)C1CC(=O)NC1=O  15.2
NC(=O)CCC(=O)N=C=O  19.3
NC(=O)C1CC(=O)N=C1O  19.8
CC(C(N)=O)C(=O)N=C=O  21.3
[NH3+]/C([O-])=C1/CC(=O)NC1=O  23.1
NC(=O)C1C=C(O)NC1=O  24.7
NC(=O)CC(=C=O)C(N)=O  28.9
O=C1C[C@H]2C(=O)N[C@@]2(O)N1  29.1
N=C1O[C@]2(O)NC(=O)C[C@H]12  39.4
[NH2+]=C(O)C1CC(=O)N=C1[O-]  49.2

---

CC(C)=CN(C)C=S  0.0
C=CCCN(C)C=S  5.3
C[C@H]1C[C@@H]1N(C)C=S  9.9
C/N=C\CC(C)C=S  15.8

---

N[Si]12CCN(CO1)C2  0.0
CN1CC[Si](=N)OC1  28.4
CCN1CO[Si](=N)C1  33.7
CN1CC=[Si](N)OC1  34.4
N[Si]1=CCN(CO)C1  66.4